Lowest calculated barriers found (electronic energies, gas phase; products apart; ±0.7 kcal/mol)

reaction, reaction energy, barrier (kcal/mol)
OC1(F)ONO1>>F.O=C1ONO1  -5.4  32.6
OC1(F)ONO1>>N=O.O=C(O)F  -24.8  33.8
C[Si](N)(N)/C(=C\Br)CC(O)F>>C=C(CBr)[Si](C)(N)N.O=CF  8.7  44.3
C[Si](N)(N)/C(=C\Br)CC(O)F>>C[Si](N)(N)C(=C\Br)/C=C/O.F  18.3  57.1
C[Si](N)(N)/C(=C\Br)CC(O)F>>C[Si](N)(N)[C@@H]1C[C@H](F)O[C@H]1Br  -10.4  69.5
C[Si](N)(N)/C(=C\Br)CC(O)F>>C[Si](=N)N.OC(F)C/C=C/Br  47.7  73.1
C[Si](N)(N)/C(=C\Br)CC(O)F>>C[Si](N)(N)C(=C\Br)/C=C/F.O  21.8  75.5
C[Si](N)(N)/C(=C\Br)CC(O)F>>C.N=[Si](N)/C(=C\Br)CC(O)F  40.8  77.2
CC(=O)C([SiH3])=C(C)C>>C/C(O)=C1/[SiH2]C1(C)C  22.6  49.0
CC(=O)C([SiH3])=C(C)C>>C=C(C)/C([SiH3])=C(/C)O  5.8  53.5
CC(=O)C([SiH3])=C(C)C>>C=C(O)C([SiH3])=C(C)C  10.9  66.4
CC(=O)C([SiH3])=C(C)C>>C.C=C(C)C([SiH3])=C=O  15.2  75.2